Computed reactions, easiest found (gas phase, electronic energies; products apart; closed-shell steps only; ±1.5 kJ/mol)

Reactant: CBCOC
Product: CB1COC1.[H][H]
Reaction energy: 133 kJ/mol
Barrier: 199 kJ/mol

Reactant: CBCOC
Product: B1COC1.C
Reaction energy: 122 kJ/mol
Barrier: 231 kJ/mol

Reactant: CBCOC
Product: B=COC.C
Reaction energy: 219 kJ/mol
Barrier: 233 kJ/mol

Reactant: CBCOC
Product: COB(C)C
Reaction energy: -228 kJ/mol
Barrier: 245 kJ/mol

Reactant: CBCOC
Product: B=C.COC
Reaction energy: 205 kJ/mol
Barrier: 270 kJ/mol


Reactant: C[C@@](Br)(N=O)[C@]1(C)CO1
Product: C=C(CO)C(C)(Br)N=O
Reaction energy: -31 kJ/mol
Barrier: 262 kJ/mol